Lowest calculated barriers found (gas phase, electronic energies; products apart; closed-shell steps only; ±0.6 kcal/mol)

**CN[C@@H](CSC)[C@@H](C)O**

| product | barrier (kcal/mol) | reaction energy (kcal/mol) |
|---|---|---|
| CN.CS/C=C\C(C)O | 57.8 | +18.8 |
| C[NH2+]C(CSC)[C-](C)O | 71.1 | +63.6 |
| C/C=C(/CSC)NC.O | 73.1 | +11.3 |
| CN[C@H](C[C@@H](C)O)SC | 85.2 | -0.3 |
| CC=O.CNCCSC | 94.5 | +16.6 |

**CC/C=N\C1C=CO1**

| product | barrier (kcal/mol) | reaction energy (kcal/mol) |
|---|---|---|
| CC/C=N\C=C\C=O | 11.3 | -27.6 |